Calculated start, saddle point and product (electronic energies, gas phase; machine-learned potential, ±0.6 kcal/mol)

ClC/C=C\c1ccc(Cl)cc1.[BH4-] → B.C=CCc1ccc(Cl)cc1.[Cl-] (loss of chloride)

Reactant (Å):
C 0.7 0.6 0.9
C 1.7 0.2 1.7
C 2.5 -1.0 1.4
Cl 4.2 -0.6 0.8
C 0.3 -0.0 -0.4
C -1.1 -0.0 -0.7
C -1.6 -0.5 -1.9
C -0.6 -1.0 -2.8
Cl -1.2 -1.7 -4.3
C 0.7 -1.0 -2.6
C 1.2 -0.5 -1.4
H 0.0 1.4 1.3
H 1.9 0.7 2.6
H 2.7 -1.6 2.3
H 2.1 -1.7 0.7
H -1.8 0.4 0.0
H -2.6 -0.6 -2.1
H 1.4 -1.4 -3.3
H 2.2 -0.4 -1.2
B -2.6 1.9 1.8
H -3.4 1.5 0.9
H -1.7 2.6 1.3
H -2.1 0.9 2.3
H -3.2 2.5 2.6

Transition state (Å), 21.7 kcal/mol above it:
C 0.4 0.9 0.8
C 1.4 0.4 1.7
C 1.8 -0.9 1.7
Cl 3.6 -1.4 0.8
C 0.1 0.2 -0.5
C -1.3 0.1 -1.0
C -1.5 -0.4 -2.2
C -0.4 -0.9 -3.0
Cl -0.8 -1.6 -4.6
C 0.9 -0.8 -2.5
C 1.1 -0.2 -1.3
H 0.3 2.0 0.8
H 1.8 1.1 2.4
H 2.1 -1.3 2.7
H 1.2 -1.7 1.2
H -2.1 0.5 -0.4
H -2.5 -0.5 -2.6
H 1.7 -1.2 -3.1
H 2.1 -0.2 -0.9
B -2.1 1.3 2.0
H -2.9 0.3 1.9
H -2.4 2.2 1.2
H -1.0 0.8 1.5
H -1.7 1.6 3.1

Product (Å), at -7.0 kcal/mol:
C 0.1 0.7 1.0
C 0.8 -0.1 2.0
C 1.5 -1.2 1.9
Cl 4.0 -1.5 -0.9
C -0.1 0.1 -0.4
C -1.4 -0.2 -0.9
C -1.6 -0.8 -2.1
C -0.5 -1.1 -2.8
Cl -0.7 -1.9 -4.4
C 0.8 -0.9 -2.4
C 1.0 -0.3 -1.2
H 0.6 1.7 0.9
H 0.7 0.4 3.0
H 2.0 -1.6 2.7
H 1.7 -1.6 0.9
H -2.3 0.1 -0.3
H -2.6 -0.9 -2.5
H 1.7 -1.2 -2.9
H 2.0 -0.2 -0.8
B -1.7 2.4 1.8
H -2.6 1.7 2.2
H -1.7 3.0 0.8
H -0.9 0.9 1.4
H -0.9 2.8 2.7

Changing bonds at start, saddle and product (Å; atoms numbered as listed): C3–Cl4 1.82, 2.11, 3.72; B20–H23 1.23, 1.31, 1.73; C1–H23 3.14, 1.50, 1.12


COC/C=C\CCl.[BH4-] → B.C=CCCOC.[Cl-] (loss of chloride)

Reactant (Å):
C 0.2 1.3 1.2
C -1.1 1.2 1.7
C -2.1 0.4 1.0
Cl -3.6 1.5 0.7
C 0.7 0.7 0.0
O 2.0 1.2 -0.2
C 2.6 0.5 -1.3
H 0.9 1.9 1.8
H -1.4 1.7 2.6
H -2.5 -0.4 1.6
H -1.8 0.0 0.1
H 0.7 -0.4 0.1
H 0.1 1.0 -0.9
H 2.6 -0.6 -1.2
H 3.7 0.8 -1.3
H 2.1 0.8 -2.2
B -0.6 -2.4 -0.7
H -0.7 -2.1 0.5
H -1.2 -3.4 -1.0
H 0.6 -2.5 -1.1
H -1.1 -1.4 -1.4

Transition state (Å), 24.2 kcal/mol above it:
C 0.1 0.6 0.9
C -1.2 0.7 1.4
C -2.3 0.4 0.7
Cl -3.1 1.9 -0.5
C 0.3 0.5 -0.6
O 1.7 0.7 -0.9
C 1.9 0.6 -2.3
H 0.9 1.0 1.4
H -1.3 1.1 2.4
H -3.2 0.2 1.2
H -2.2 -0.3 -0.1
H -0.1 -0.4 -1.0
H -0.2 1.4 -1.1
H 1.6 -0.4 -2.7
H 3.0 0.7 -2.4
H 1.4 1.4 -2.8
B 0.6 -2.1 1.3
H 0.3 -2.1 2.5
H 1.6 -2.7 1.0
H 0.8 -0.8 1.1
H -0.4 -2.3 0.6

Product (Å), at -10.8 kcal/mol:
C 0.2 0.3 0.9
C -1.2 0.3 1.6
C -2.3 0.6 0.9
Cl -2.1 2.1 -2.5
C 0.2 0.3 -0.6
O 1.5 0.4 -1.0
C 1.5 0.5 -2.4
H 0.7 1.2 1.3
H -1.2 0.0 2.6
H -3.2 0.6 1.5
H -2.3 0.9 -0.1
H -0.2 -0.6 -0.9
H -0.4 1.1 -1.0
H 1.2 -0.4 -2.9
H 2.6 0.7 -2.7
H 0.9 1.3 -2.8
B 0.8 -2.1 1.7
H 0.6 -2.0 2.8
H 2.0 -2.2 1.3
H 0.9 -0.5 1.3
H -0.0 -2.5 0.9

Changing bonds at start, saddle and product (Å; atoms numbered as listed): C3–Cl4 1.82, 2.12, 3.71; B17–H20 1.23, 1.30, 1.71; C1–H20 4.47, 1.56, 1.12


CCC(=O)P(Br)C(=O)Br → CCC(=O)P(Br)Br.[C-]#[O+] (loss of carbon monoxide)

Reactant (Å):
C 0.8 1.7 -1.2
C 0.0 0.4 -1.0
C 0.7 -0.4 0.1
O 1.7 -0.1 0.7
P -0.0 -2.1 0.7
Br -1.8 -2.4 -0.6
C -0.9 -1.3 2.1
O -0.8 -0.2 2.6
Br -2.1 -2.5 3.0
H 1.8 1.5 -1.5
H 0.3 2.3 -1.9
H 0.8 2.3 -0.3
H -1.0 0.6 -0.6
H -0.1 -0.2 -1.9

Transition state (Å), 25.9 kcal/mol above it:
C 0.9 1.4 -1.6
C 0.0 0.3 -1.2
C 0.2 -0.1 0.3
O 1.0 0.5 1.0
P -0.5 -1.7 1.0
Br -2.3 -1.9 -0.3
C -0.5 -0.8 2.6
O -0.5 -0.1 3.5
Br -1.8 -2.9 2.8
H 2.0 1.1 -1.5
H 0.7 1.7 -2.6
H 0.8 2.3 -0.9
H -1.0 0.6 -1.2
H 0.1 -0.6 -1.8

Product (Å), at -12.1 kcal/mol:
C 0.5 1.6 -1.2
C -0.1 0.2 -1.2
C -0.5 -0.2 0.2
O -0.7 0.5 1.1
P -0.7 -2.1 0.4
Br -2.3 -2.4 -1.1
C 1.6 -0.8 2.8
O 1.7 -0.2 3.8
Br -1.8 -2.1 2.3
H 1.4 1.6 -0.5
H 0.8 1.8 -2.2
H -0.2 2.3 -0.8
H -1.0 0.1 -1.8
H 0.6 -0.6 -1.6

Bond lengths, start to saddle to product (Å; atoms in order): P5–C7 1.88, 1.84, 3.58; C7–Br9 1.96, 2.54, 3.73; P5–Br9 3.17, 2.55, 2.19